Calculated reactions (electronic energies, gas phase; products in contact; from a machine-learned potential, ±0.4 kcal/mol)

reactant: CC(=O)[NH:2]C[O-:1]
product: C/C([O-])=[N:2]/C[OH:1]
bonds: broken N2–H3; formed O1–H3
barrier: 20.7 kcal/mol
reaction energy: -10.2 kcal/mol

reactant: O=C(NC[O-:1])[CH3:2]
product: [O-]C(NC[OH:1])=[CH2:2]
bonds: broken C2–H3; formed O1–H3
barrier: 22.7 kcal/mol
reaction energy: 4.8 kcal/mol

reactant: C[C:2](=O)NC[O-:1]
product: C[C:2]1([O-])NC[O:1]1
bonds: formed O1–C2
barrier: 25.9 kcal/mol
reaction energy: 24.6 kcal/mol

reactant: CC(=O)[NH:2][CH2:1][O-]
product: C/C([O-])=[N:2]/[CH:1]=O.[H:3][H:4]
bonds: broken C1–H3, N2–H4; formed H3–H4
barrier: 43.1 kcal/mol
reaction energy: -3.8 kcal/mol

reactant: [O-]CNC([CH3:1])=[O:2]
product: [O-]CNC(=[CH2:1])[OH:2]
bonds: broken C1–H3; formed O2–H3
barrier: 60.1 kcal/mol
reaction energy: 27.8 kcal/mol

reactant: CC(=O)N[CH2:1][O-:2]
product: CC(=O)N[CH-:1][OH:2]
bonds: broken C1–H3; formed O2–H3
barrier: 64.8 kcal/mol
reaction energy: 38.5 kcal/mol